Computed activation energies (gas phase, electronic energies; relative to separate molecules; closed-shell steps only)

reactant: C=C1CC[C@@H](C)[C@@H]1C#CCl
product: C=CCCC(=C)C=C=CCl
barrier: 246 ± 3 kJ/mol

reactant: C=C1CC[C@@H](C)[C@@H]1C#CCl
product: C=C1CCC(C)C1=C=CCl
barrier: 343 ± 3 kJ/mol

reactant: C=C1CC[C@@H](C)[C@@H]1C#CCl
product: C=C(C)C(C#CCl)C(=C)C
barrier: 359 ± 9 kJ/mol

reactant: NO[C@@H]1C[C@H](N)O1
product: C=CN.NOC=O
barrier: 157 ± 2 kJ/mol

reactant: NO[C@@H]1C[C@H](N)O1
product: C=CON.NC=O
barrier: 194 ± 2 kJ/mol

reactant: C=C[C@@H]1CC(=C)C[C@H](N)C1
product: C=C1CC/C=C\CC(N)C1
barrier: 175 ± 3 kJ/mol

reactant: C=C[C@@H]1CC(=C)C[C@H](N)C1
product: N[C@H]1C=C2CCC[C@H](C2)C1
barrier: 243 ± 3 kJ/mol

reactant: CC1(C)CC/C1=C/O
product: C.CC1=C(C=O)CC1
barrier: 281 ± 1 kJ/mol

reactant: CC1(C)CC/C1=C/O
product: CC1(C)CCC1C=O
barrier: 301 ± 2 kJ/mol

reactant: C[C@@H]1C[C@H](SN)O[C@H]1C
product: C[C@@H]1CC(=S)O[C@H]1C.N
barrier: 254 ± 3 kJ/mol

reactant: CC1(N)CCC(F)=C1Br
product: CC1=C(Br)C(F)=CC1.N
barrier: 222 ± 3 kJ/mol

reactant: CC1(N)CCC(F)=C1Br
product: CC1=CCC(F)=C1Br.N
barrier: 292 ± 3 kJ/mol

reactant: CC1(N)CCC(F)=C1Br
product: CC(=N)CC/C(F)=C/Br
barrier: 303 ± 3 kJ/mol

reactant: CC1(N)CCC(F)=C1Br
product: C.NC1=C(Br)C(F)=CC1
barrier: 305 ± 3 kJ/mol

reactant: CC1(N)CCC(F)=C1Br
product: C=C1CCC(F)=C1Br.N
barrier: 311 ± 3 kJ/mol

reactant: CBCNN.NCCCCF
product: CB(F)CNN.CCCCN
barrier: 179 ± 3 kJ/mol

reactant: N[C@@H]1C(=S)[C@@H](O)[C@@H]2C[C@@H]21
product: C=C1C[C@H](N)C(=S)[C@H]1O
barrier: 294 ± 3 kJ/mol